Calculated reactions and barriers (electronic energies, gas phase; reactants and products apart; from a machine-learned potential)

reactant: CCC[C:1]#C[CH2:2][CH2:3][OH:4]
product: CCC[CH:1]=C=[CH2:2].[CH2:3]=[O:4]
bonds: broken C2–C3, O4–H5; formed C1–H5
barrier: 48.6 ± 0.3 kcal/mol
reaction energy: 23.1 ± 0.3 kcal/mol

reactant: OCC[C:4]#C[CH2:3][CH2:2][CH3:1]
product: OCC[CH:4]=C=[CH2:3].[CH2:1]=[CH2:2]
bonds: broken C1–H5, C2–C3; formed C4–H5
barrier: 62.0 ± 0.4 kcal/mol
reaction energy: 29.6 ± 0.3 kcal/mol

reactant: CCCC#C[CH2:1][CH2:2][OH:3]
product: CCCC#C[CH:1]=[CH2:2].[OH2:3]
bonds: broken C1–H4, C2–O3; formed O3–H4
barrier: 68.8 ± 0.3 kcal/mol
reaction energy: 11.3 ± 0.3 kcal/mol

reactant: CCC[C:1]#C[CH2:2][CH2:3]O
product: CCC[C:1](=C=[CH2:2])[CH2:3]O
bonds: broken C2–C3; formed C1–C3
barrier: 74.9 ± 0.3 kcal/mol
reaction energy: 3.3 ± 0.3 kcal/mol

reactant: CCC[C:1]#[C:2]CC[OH:3]
product: CCC/[CH:1]=[C:2]1\CC[O:3]1
bonds: broken O3–H4; formed C1–H4, C2–O3
barrier: 81.0 ± 0.4 kcal/mol
reaction energy: -3.0 ± 0.3 kcal/mol

reactant: C=C[O:1][O:2]/C(OC)=[N:3]\O
product: C=C[O:1][N:3](O)C(OC)=[O:2]
bonds: broken O1–O2; formed O1–N3
barrier: 3.5 ± 0.6 kcal/mol
reaction energy: -48.1 ± 0.6 kcal/mol

reactant: C[C:1]1=[N:2]NC1F.F[C:4]1=C([OH:3])OO1
product: C[C@@H:1]1[C@H](F)N[N:2]1[C@:4]1(F)OOC1=[O:3]
bonds: broken O3–H5; formed C1–H5, N2–C4
barrier: 19.6 ± 0.8 kcal/mol
reaction energy: -64.2 ± 0.8 kcal/mol

reactant: C[Si@@H](S)[C@@H]1C[C@H](F)[C@:1]1([CH3:2])[Cl:3]
product: C[Si@@H](S)[C@@H]1C[C@H](F)[C:1]1=[CH2:2].[ClH:3]
bonds: broken C1–Cl3, C2–H4; formed Cl3–H4
barrier: 54.3 ± 0.7 kcal/mol
reaction energy: 23.3 ± 0.7 kcal/mol

reactant: C[C@@]1(Cl)[C@H]([Si@@H:2]([CH3:1])[SH:3])C[C@@H]1F
product: C[C@@]1(Cl)[C@H]([SiH:2]=[S:3])C[C@@H]1F.[CH4:1]
bonds: broken C1–Si2, S3–H4; formed C1–H4
barrier: 56.2 ± 0.7 kcal/mol
reaction energy: 24.4 ± 0.7 kcal/mol

reactant: C[C@]1(Cl)[C@@H](F)C[C@H:3]1[Si@@H:1](C)[SH:2]
product: C[C@]1(Cl)[C@@H](F)C[CH2:3]1.C[SiH:1]=[S:2]
bonds: broken Si1–C3, S2–H4; formed C3–H4
barrier: 56.6 ± 0.7 kcal/mol
reaction energy: 26.8 ± 0.7 kcal/mol

reactant: C[Si@@H:1]([SH:2])[C@@H:3]1C[C@H](F)[C@:4]1(C)Cl
product: C[Si@H:1]1[C@H:3]([SH:2])C[C@H](F)[C@:4]1(C)Cl
bonds: broken Si1–S2, C3–C4; formed Si1–C4, S2–C3
barrier: 78.5 ± 0.8 kcal/mol
reaction energy: 5.7 ± 0.7 kcal/mol